Computed reactions, easiest found (gas phase, no zero-point energy; products apart; ±0.6 kcal/mol)

reaction, barrier, reaction energy (kcal/mol)
CCC1(CN)COC1=O >> C=C(CC)CN.O=C=O  42  -11
CCC1(CN)COC1=O >> CCC1(CO)CNC1=O  53  0
CCC1(CN)COC1=O >> C=O.CCC(=C=O)CN  63  39
CCC1(CN)COC1=O >> CC[C@]12CN[C@@]1(O)OC2  66  28
CCC1(CN)COC1=O >> C=C.NCC1=C(O)OC1  81  60
CCC1(CN)COC1=O >> CCC1(CN)CO1.[C-]#[O+]  85  27
CCC1(CN)COC1=O >> C=N.CCC1COC1=O  104  25